Calculated start, saddle point and product (electronic energies, gas phase; machine-learned potential, ±2 kJ/mol)

CC(=O)/C=C/[N+](=O)[O-].[Cl-] → CC(=O)/C=C/Cl.O=N[O-] (substitution at carbon)

Start (Å)
C -0.221 -0.039 0.273
C 0.013 -0.018 1.582
N -0.936 0.583 2.493
O -0.524 0.822 3.628
O -2.074 0.807 2.111
C 0.750 -0.724 -0.638
C 0.513 -0.570 -2.107
O 1.663 -1.391 -0.185
H -1.113 0.404 -0.140
H 0.916 -0.345 2.066
H 0.679 0.480 -2.360
H 1.178 -1.233 -2.654
H -0.531 -0.786 -2.337
Cl 0.142 2.602 -1.139

Saddle point (Å), 90 kJ/mol above the start
C 0.261 0.625 -0.413
C 0.842 1.172 0.691
N -0.415 0.789 2.371
O -0.026 0.924 3.539
O -1.539 0.351 2.118
C 0.420 -0.781 -0.679
C -0.425 -1.338 -1.813
O 1.177 -1.529 -0.061
H -0.442 1.202 -0.997
H 1.625 0.669 1.233
H -0.215 -0.803 -2.740
H -0.209 -2.395 -1.939
H -1.482 -1.201 -1.584
Cl 0.885 2.906 0.864

Product (Å), 49 kJ/mol from the start
C 0.809 0.629 -0.033
C 1.899 1.384 0.060
N -2.270 0.995 1.402
O -3.325 0.835 2.042
O -2.301 0.670 0.175
C 0.991 -0.829 -0.290
C -0.257 -1.581 -0.643
O 2.084 -1.370 -0.235
H -0.210 1.003 0.056
H 2.897 0.982 -0.032
H -0.598 -1.246 -1.625
H -0.053 -2.648 -0.661
H -1.065 -1.318 0.040
Cl 1.853 3.086 0.337

Bond lengths, start to saddle to product (Å; atoms in order): C2-N3 1.45, 2.13, 4.40; C2-Cl14 3.78, 1.74, 1.73


C=NC(=C)OC#N → C=C=NCN=C=O ([3,3] sigmatropic shift)

Start (Å)
C -0.034 0.542 1.650
N 0.277 -0.370 0.820
C 0.277 -0.042 -0.531
C 0.835 1.004 -1.132
O -0.278 -1.044 -1.339
C -1.183 -1.794 -0.789
N -2.014 -2.487 -0.373
H -0.351 1.538 1.339
H 0.014 0.314 2.707
H 0.825 1.085 -2.207
H 1.345 1.744 -0.542

Saddle point (Å), 102 kJ/mol above the start
C -0.605 -0.084 1.420
N 0.590 -0.185 0.855
C 0.728 0.274 -0.348
C 1.303 1.077 -1.212
O -0.339 -0.877 -1.374
C -1.182 -1.250 -0.572
N -1.828 -1.433 0.408
H -1.299 0.706 1.148
H -0.737 -0.562 2.379
H 1.160 0.951 -2.270
H 1.924 1.872 -0.830

Product (Å), -88 kJ/mol from the start
C -0.888 -0.295 0.707
N 0.457 -0.290 0.136
C 1.038 0.766 -0.069
C 1.725 1.851 -0.328
O -1.315 -2.909 -1.604
C -1.445 -2.079 -0.797
N -1.726 -1.249 0.039
H -1.356 0.686 0.641
H -0.804 -0.578 1.754
H 1.646 2.320 -1.296
H 2.378 2.269 0.421

Bond lengths, start to saddle to product (Å; atoms in order): C3-O5 1.40, 1.88, 4.63; C1-N7 4.15, 2.08, 1.44